Calculated reactions (electronic energies, gas phase; closed-shell steps only)

reaction, barrier (kJ/mol)
C[C@H](F)[C@@]1(F)CN1N -> [CH2-]/[N+](N)=C(/F)C(C)F | 171 ± 3
C[C@H](F)[C@@]1(F)CN1N -> CC(F)C1=[N+]([NH-])C1.F | 238 ± 2
C[C@H](F)[C@@]1(F)CN1N -> CC(F)C/C(F)=N/N | 266 ± 9
C[C@H](F)[C@@]1(F)CN1N -> C=CC1(F)CN1N.F | 270 ± 2
C/C=C(/C)C1(N)CCN1 -> C/C=C(/C)C(=N)CCN | 188 ± 3
C=CC(CC)(CO)NNCN -> C/C=C(\CO)NNCN.C=C | 248 ± 3
C=CC(CC)(CO)NNCN -> C=CC(CC)(CO)NN.C=N | 344 ± 3